Loss of acetylene: 10 computed examples (electronic energies, gas phase; products apart; closed-shell steps only; machine-learned potential)

reaction energy, barrier in kJ/mol
C#CC(C)(N)N=C → C#C.C=NC(C)=N: 68 ± 2, 270 ± 2
C=CC(NC)C(=S)SC → C#C.CN/C=C(/S)SC: 182 ± 3, 273 ± 3
C=CC(C)(C#CCl)CO → C#C.CC(=C=CCl)CO: 134 ± 3, 279 ± 3
C=CC(NC)C(=C)C → C#C.CNC=C(C)C: 146 ± 2, 300 ± 2
C=CC(C=C)S(C)=O → C#C.C/C=C\S(C)=O: 166 ± 2, 306 ± 2
C#CC(N)/C=C/CC(=C)C → C#C.C=C(C)C/C=C/C=N: 73 ± 3, 312 ± 3
C#CC(C=C)S(C)=O → C#C.C=C=CS(C)=O: 163 ± 3, 313 ± 2
C=CC(S(C)=O)[Si](C)(C)C → C#C.C[S+](O)[CH-][Si](C)(C)C: 260 ± 3, 399 ± 3
C=CC(c1ccccc1)S(C)=O → C#C.C[S+](O)[CH-]c1ccccc1: 267 ± 4, 404 ± 4
C=CC[SiH3] → C#C.C[SiH3]: 151 ± 1, 481 ± 8